Calculated reactions, lowest barriers found (electronic energies, gas phase; reactants and products apart; closed-shell steps only)

product, barrier, reaction energy (kJ/mol)

**CCN=C=C=C(C)OC**
C=O.CC#C/C=N/CC	212 ± 3	+54 ± 3  (loss of formaldehyde)
C/C=N\[C]/C=C(\C)OC	260 ± 3	+29 ± 3  ([1,4] hydrogen shift)
C=C(C#CNCC)OC	282 ± 3	+35 ± 3  ([1,5] hydrogen shift)


**C#CC(=N)CCC**
C#CC(=C)N.C=C	229 ± 2	+122 ± 2  (loss of ethylene)
C=C=C=N.C=CC	252 ± 2	+146 ± 2  (loss of propene)


**CC1(F)CNC(S)=N1**
CC1(F)CNC(=S)N1	119 ± 2	-65 ± 2  ([1,3] hydrogen shift)
CC1(F)C[NH2+]C([S-])=N1	167 ± 2	+64 ± 2  ([1,3] hydrogen shift)
Cc1c[nH]c(S)n1.F	173 ± 2	-1 ± 2  (loss of hydrogen fluoride)
CC1=NC(F)(S)NC1	185 ± 2	+26 ± 2  ([1,3] shift of a group)
CC1=NC(S)=NC1.F	199 ± 2	+41 ± 2  (loss of hydrogen fluoride)


**CS(=O)(=O)Cc1ccc(F)cc1**
CS(=O)(O)=Cc1ccc(F)cc1	278 ± 4	+186 ± 4  ([1,3] hydrogen shift)


**CC(C)(O)C(=O)OCO**
C=O.CC(C)(O)C(=O)O	103 ± 2	+71 ± 2  (loss of formaldehyde)
CC(C)=O.OCO.[C-]#[O+]	255 ± 2	+117 ± 2
CC(C)(O)C=O.O=CO	268 ± 2	+59 ± 2  (loss of formic acid)
C=C(C)C(=O)OCO.O	318 ± 2	+62 ± 2  (loss of water)


**BC(C)O.O=NC[SiH3]**
BC(C)O[SiH2]CN=O.[H][H]	137 ± 2	-81 ± 2
BC(O)C[SiH2]CN=O.[H][H]	315 ± 3	+12 ± 2